Calculated reactions (gas phase, electronic energies; relative to separate molecules; closed-shell steps only; ±3 kJ/mol)

**CC#CCC=N.[SiH4]**

| product | barrier (kJ/mol) | kind |
|---|---|---|
| C/C=C1\CC1N[SiH3] | 144 |  |

---

**CN(C)C.N=CCOC(F)(F)F**

| product | barrier (kJ/mol) | kind |
|---|---|---|
| CNC(COC(F)(F)F)N(C)C | 285 |  |